Computed reactions and their energies (gas phase, no zero-point energy; reactants and products apart; closed-shell steps only; machine-learned potential)

C=CC(C)(CC(C)=O)NC
- C=C(C)OC/C=C(\C)NC: reaction energy 49 ± 3 kJ/mol
- C=[C-]C(C)(CC(C)=O)[NH2+]C: reaction energy 246 ± 3 kJ/mol
- C=C1CC(C)(NC)CCO1: reaction energy 4 ± 3 kJ/mol
- C=CC(C)(CC(=C)O)NC: reaction energy 49 ± 3 kJ/mol
- CN[C@]1(C)C=C(C)O[C@@H]1C: reaction energy -19 ± 3 kJ/mol
- C=C=O.C=CC(C)(C)NC: reaction energy 116 ± 3 kJ/mol

* * *

C1CC2=C(O1)OC2
- C=C1CCOC1=O: reaction energy -273 ± 1 kJ/mol
- O=C1OCC12CC2: reaction energy -179 ± 1 kJ/mol

* * *

C[C@H]1O[C@](C)(CBr)[C@@H]1C
- C[C@H]1C[C@@](C)(Br)O[C@@H]1C: reaction energy -87 ± 3 kJ/mol
- C/C=C(/C)CBr.CC=O: reaction energy 44 ± 3 kJ/mol
- C=C(CBr)[C@H](C)[C@@H](C)O: reaction energy -8 ± 3 kJ/mol
- C/C(=C\Br)[C@H](C)[C@@H](C)O: reaction energy -7 ± 3 kJ/mol
- C/C=C/C.CC(=O)CBr: reaction energy 37 ± 3 kJ/mol
- C=C[C@@H](C)[C@](C)(O)CBr: reaction energy -13 ± 3 kJ/mol
- C/C(=C/Br)[C@H](C)[C@@H](C)O: reaction energy -8 ± 3 kJ/mol

* * *

C#C/C(S)=C/O.S=CC#CCl
- O[C@H]1C(S)=C=CS[C@H]1C#CCl: reaction energy -73 ± 3 kJ/mol
- C#C/C(=C/O)SC(Cl)=C=CS: reaction energy -124 ± 3 kJ/mol
- O/C=C(\S)C1=CSC=C=C1Cl: reaction energy -217 ± 3 kJ/mol
- C#C[C@]1(S)SC=C=C(Cl)[C@H]1O: reaction energy -73 ± 3 kJ/mol
- C#C/C(=C/O)SSC=C=CCl: reaction energy -138 ± 3 kJ/mol
- C=C(C(Cl)=C=C=S)/C(S)=C/O: reaction energy -223 ± 3 kJ/mol

* * *

C[C@H]1[C@H](/C(=C\Br)N=S)N1C
- C=NC(C)/C=C(\CBr)N=S: reaction energy -57 ± 9 kJ/mol
- C=NC(C)/C=C(/CBr)N=S: reaction energy -72 ± 9 kJ/mol
- CC1=[N+](C)C1/C(CBr)=N\[S-]: reaction energy 103 ± 9 kJ/mol
- CC1C(/C(=C\Br)N[S-])=[N+]1C: reaction energy 91 ± 9 kJ/mol
- C[C-]1C2C(CBr)=NS[N+]12C: reaction energy 73 ± 9 kJ/mol